Calculated reactions, lowest barriers found (gas phase, electronic energies; machine-learned potential, ±0.4 kcal/mol)

**NC1=CCP1N**
→ C=C/C(N)=P/N: barrier 19.8 kcal/mol, energy change +0.2 kcal/mol
→ C=C/C(N)=P\N: barrier 38.1 kcal/mol, energy change +5.1 kcal/mol
→ NC1=PCC1N: barrier 71.7 kcal/mol, energy change +7.6 kcal/mol
→ N=C1CCP1N: barrier 73.3 kcal/mol, energy change -0.6 kcal/mol
→ N=C1C2C[PH]12N: barrier 83.3 kcal/mol, energy change +39.7 kcal/mol